Ring opening, calculated (gas phase, electronic energies; closed-shell steps only)

(barrier, reaction energy; kJ/mol)
C[C+]1CCC(S)C1>>C=C(C)CCC=[SH+]  56 ± 2  42 ± 2
CPCN1N=CS1>>CPC/N=N/C=S  82 ± 9  -25 ± 2
C1=[S+][SiH-]O1>>O=C[S+]=[SiH-]  80 ± 1  51 ± 1
C[C+]1CCC(O)C1>>C=C(C)CCC=[OH+]  59 ± 1  28 ± 1
C1=CC(C2CO2)C=CO1>>[CH2-]/[O+]=C\C1C=COC=C1  254 ± 9  194 ± 2
CC[C@H]1C(N)=C2S[C@H]21>>CC/C=C(/N)C1=CS1  162 ± 2  -83 ± 2
C[C@H]([C@@H](N)F)N1NO1>>C[C@@H](/N=[NH+]\[O-])[C@@H](N)F  147 ± 9  -184 ± 2
CC(=N)C1(C)C=CC1>>C=C/C=C(\C)C(C)=N  151 ± 2  -61 ± 2
CCCCC1CN1>>[CH2-]/[NH+]=C/CCCC  203 ± 2  100 ± 2
C[C@H]([C@@H](N)F)N1NO1>>C[C@@H](/N=[NH+]/[O-])[C@@H](N)F  119 ± 9  -167 ± 2
CC[C@H]1SCO[C@H]1O>>C=[O+][C@@H](O)[C@H]([S-])CC  315 ± 9  296 ± 9
C/N=C/C1CO1>>C=[O+][CH-]/C=N/C  209 ± 9  140 ± 9
O=C(O)/C=N\CC1CO1>>[CH2-]/[O+]=C\C/N=C\C(=O)O  255 ± 9  188 ± 3
CSC#CC1(Br)C=C(C)C1>>C=C(C)/C=C(/Br)C#CSC  139 ± 3  -38 ± 3
CC1=CNCC=C1>>C=C/C=C(/C)C=N  203 ± 2  38 ± 2